Calculated reactions, lowest barriers found (gas phase, no zero-point energy; products apart; closed-shell steps only)

O=C=CC1=NNN1

| product | reaction energy (kJ/mol) | barrier (kJ/mol) |
|---|---|---|
| N=NC(=N)C=C=O | -103 ± 2 | 102 ± 2 |
| O=C=CC1N=[NH+][N-]1 | 74 ± 2 | 199 ± 3 |
| O=C=CC1=[NH+][N-]N1 | 75 ± 2 | 201 ± 2 |
| O=C/C=C1/N=NN1 | 6 ± 2 | 385 ± 2 |

CC[SiH]([SiH3])CC

| product | reaction energy (kJ/mol) | barrier (kJ/mol) |
|---|---|---|
| CC.CC[SiH]=[SiH2] | 189 ± 2 | 345 ± 2 |
| C=C.CC[SiH2][SiH3] | 138 ± 2 | 366 ± 2 |
| CC[Si]1([SiH3])CC1.[H][H] | 179 ± 2 | 384 ± 2 |
| CC[SiH]1CC[SiH2]1.[H][H] | 123 ± 2 | 384 ± 2 |
| CC[SiH2][SiH2]CC | 3 ± 2 | 388 ± 2 |
| C/C=[Si](/[SiH3])CC.[H][H] | 218 ± 2 | 396 ± 2 |
| CC[SiH](C)C[SiH3] | -59 ± 2 | 442 ± 9 |
| CC[Si](C)(C)[SiH3] | -53 ± 2 | 471 ± 9 |

CSCCP(C)N(C)O

| product | reaction energy (kJ/mol) | barrier (kJ/mol) |
|---|---|---|
| CN=P(C)(O)CCSC | -221 ± 3 | 189 ± 3 |
| C=NP(C)CCSC.O | -89 ± 3 | 254 ± 3 |
| C=CP(C)N(C)O.CS | 107 ± 3 | 319 ± 3 |

CC(Br)C1(C=O)CCC1

| product | reaction energy (kJ/mol) | barrier (kJ/mol) |
|---|---|---|
| C[C@H]1CCC[C@@]1(Br)C=O | -76 ± 3 | 219 ± 3 |
| CCCC(=C=O)C(C)Br | -16 ± 3 | 246 ± 9 |
| C=CBr.OC=C1CCC1 | 170 ± 3 | 274 ± 3 |
| C=O.CC(Br)C1=CCC1 | 142 ± 3 | 318 ± 3 |
| C=C[C@](C)(C=O)[C@@H](C)Br | -5 ± 3 | 345 ± 9 |

CC1=CC(=O)OCCC1

| product | reaction energy (kJ/mol) | barrier (kJ/mol) |
|---|---|---|
| C/C(C=C=O)=C/CCO | 115 ± 2 | 232 ± 2 |
| CC(C=C=O)CCC=O | 89 ± 2 | 246 ± 2 |
| CC1=C=C(O)OCCC1 | 189 ± 2 | 285 ± 2 |
| C/C(=C/C=O)CCC=O | 70 ± 2 | 313 ± 2 |
| C=C1C=C(O)OCCC1 | 81 ± 2 | 362 ± 2 |
| CC(=C=C=O)CCCO | 173 ± 2 | 385 ± 2 |

C/C=C(/CC)OC#CCF

| product | reaction energy (kJ/mol) | barrier (kJ/mol) |
|---|---|---|
| CC=C=CC.O=C=CCF | -12 ± 3 | 186 ± 3 |
| C/C=C(/CC)C(=C=O)CF | -170 ± 3 | 269 ± 9 |
| CCC(=O)C(C)C#CCF | -123 ± 3 | 284 ± 9 |